Easiest computed reactions found for COC1CS1, by partner (gas phase, no zero-point energy; relative to separate molecules; closed-shell steps only; machine-learned potential)

| partner | products | barrier (kJ/mol) | reaction energy (kJ/mol) |
|---|---|---|---|
| nitrone | COC1CSCN(C)O1 | 126 ± 3 | -135 ± 3 |
| water | COC(O)CS | 131 ± 2 | -72 ± 2 |
| hydrogen sulfide | COC(S)CS | 143 ± 2 | -74 ± 2 |
| ammonia | COC(N)CS | 155 ± 2 | -68 ± 2 |
| vinyl alcohol | CO[C@@H]1CC[C@H](O)S1 | 225 ± 9 | -170 ± 2 |
| formic acid | COC(S)COC=O | 234 ± 3 | -45 ± 2 |
| methyl vinyl ether | CO[C@H]1CC[C@@H](OC)S1 | 239 ± 9 | -168 ± 3 |